Partners for O=C=NCc1cccs1: lowest calculated barriers found (electronic energies, gas phase; relative to separate molecules; from a machine-learned potential, ±0.9 kcal/mol)

| partner | products | barrier (kcal/mol) | reaction energy (kcal/mol) |
|---|---|---|---|
| methylborane | CBO/C=N\Cc1cccs1 | 11.9 | -41.4 |
| cyclopentadiene | O=C=NCC1=C[C@@H]2[C@H](S1)[C@@H]1C=C[C@H]2C1 | 24.6 | -12.4 |
| ammonia | NC(=O)NCc1cccs1 | 28.2 | -22.2 |
| aniline | O=C(NCc1cccs1)Nc1ccccc1 | 29.9 | -23.0 |
| hydroxylamine | NOC(=O)NCc1cccs1 | 32.3 | -24.6 |
| phenol | O=C=NCC1=CC[C@@H]([C@@H]2C=CC=CC2=O)S1 | 40.6 | 13.2 |